Computed reactions and barriers (electronic energies, gas phase; products apart; closed-shell steps only; machine-learned potential)

CC(F)(Cl)[C:1](SNC[OH:3])=[O:2] → C[C@@](F)(Cl)[C@@:1]1([OH:2])SNC[O:3]1 (rearrangement): broken O3–H4; formed C1–O3, O2–H4; barrier 46 ± 1 kcal/mol; ΔE 2 ± 1 kcal/mol

CC(F)(Cl)C(=O)S[NH:1][CH2:2][OH:3] → CC(F)(Cl)C(=O)S[N:1]=[CH2:2].[OH2:3] (loss of water): broken N1–H4, C2–O3; formed O3–H4; barrier 50 ± 1 kcal/mol; ΔE 17 ± 1 kcal/mol

CC(F)(Cl)C(=O)S[NH:1][CH2:2][OH:3] → CC(F)(Cl)C(=O)S[NH2:1].[CH2:2]=[O:3] (loss of formaldehyde): broken N1–C2, O3–H4; formed N1–H4; barrier 51 ± 1 kcal/mol; ΔE 18 ± 1 kcal/mol

CC(F)(Cl)[C:1](=O)[S:2]NC[OH:3] → CC(F)(Cl)[C:1](=O)[O:3]CN[SH:2] (rearrangement): broken C1–S2, O3–H4; formed C1–O3, S2–H4; barrier 55 ± 1 kcal/mol; ΔE -2 ± 1 kcal/mol

CC(F)(Cl)C(=[O:1])[S:2][NH:3][CH2:4]O → CC(F)(Cl)C([OH:1])=[S:2].O[CH:4]=[NH:3] (fragmentation): broken S2–N3, C4–H5; formed O1–H5; barrier 58 ± 1 kcal/mol; ΔE 5 ± 1 kcal/mol

O=C(SNCO)[C:2](Cl)([CH3:1])[F:3] → O=C(SNCO)[C:2](Cl)=[CH2:1].[FH:3] (loss of hydrogen fluoride): broken C1–H4, C2–F3; formed F3–H4; barrier 70 ± 1 kcal/mol; ΔE 15 ± 1 kcal/mol

COCCC(=O)[NH:1][CH2:2][S:3]C → COCCC(=O)[N:1]=[CH2:2].C[SH:3] (loss of methanethiol): broken N1–H4, C2–S3; formed S3–H4; barrier 60 ± 1 kcal/mol; ΔE 35 ± 1 kcal/mol

COC[CH2:1]C(NCSC)=[O:2] → COC/[CH:1]=C(\NCSC)[OH:2] ([1,3] hydrogen shift): broken C1–H3; formed O2–H3; barrier 65 ± 1 kcal/mol; ΔE 25 ± 1 kcal/mol

COCC[C:1](N[CH2:3]SC)=[O:2] → COCC[C@:1]1([OH:2])N[C@@H:3]1SC (rearrangement): broken C3–H4; formed C1–C3, O2–H4; barrier 82 ± 1 kcal/mol; ΔE 37 ± 1 kcal/mol

COC[CH2:1][C:2](=O)[NH:3]CSC → COC[CH3:1].CSC[N:3]=[C:2]=O (fragmentation): broken C1–C2, N3–H4; formed C1–H4; barrier 88 ± 1 kcal/mol; ΔE 21 ± 1 kcal/mol

CSCNC(=O)C[CH2:1][O:2][CH3:3] → CSCNC(=O)C[CH3:1].[O:2]=[CH2:3] (loss of formaldehyde): broken C1–O2, C3–H4; formed C1–H4; barrier 94 ± 2 kcal/mol; ΔE 11 ± 1 kcal/mol

FC(F)CC(=[O:1])[NH:2]CC1CCC1 → FC(F)C/C([OH:1])=[N:2]\CC1CCC1 ([1,3] hydrogen shift): broken N2–H3; formed O1–H3; barrier 50 ± 1 kcal/mol; ΔE 16 ± 1 kcal/mol

FC(F)[CH2:1]C(NCC1CCC1)=[O:2] → FC(F)/[CH:1]=C(/NCC1CCC1)[OH:2] ([1,3] hydrogen shift): broken C1–H3; formed O2–H3; barrier 64 ± 1 kcal/mol; ΔE 25 ± 1 kcal/mol

FC(F)CC(=[O:1])[NH:2][CH2:3][CH:4]1CCC1 → C1C[C:4](=[CH2:3])C1.FC(F)CC([OH:1])=[NH:2] (fragmentation): broken N2–C3, C4–H5; formed O1–H5; barrier 70 ± 1 kcal/mol; ΔE 33 ± 1 kcal/mol

O=C(CC(F)F)[NH:1][CH2:2][CH:3]1CC[CH2:4]1 → O=C(CC(F)F)/[N:1]=[CH:2]/[CH2:3]CC[CH3:4] (rearrangement): broken N1–H5, C2–H6, C3–C4; formed C3–H6, C4–H5; barrier 84 ± 1 kcal/mol; ΔE 0 ± 1 kcal/mol

O=[C:2]([CH2:1]C(F)F)[NH:3]CC1CCC1 → FC(F)[CH3:1].O=[C:2]=[N:3]CC1CCC1 (fragmentation): broken C1–C2, N3–H4; formed C1–H4; barrier 85 ± 1 kcal/mol; ΔE 17 ± 1 kcal/mol

O=c1cc([CH:1]2[CH2:2][O:3]2)[nH]c(=O)[nH]1 → O=c1cc([C:1]([CH3:2])=[O:3])[nH]c(=O)[nH]1 (rearrangement): broken C1–H4, C2–O3; formed C2–H4; barrier 64 ± 2 kcal/mol; ΔE -29 ± 1 kcal/mol

O=[c:1]1cc(C2CO2)[nH:2][c:3](=O)[nH:4]1 → O=[C:1]=CC(C1CO1)=[NH:2].O=[C:3]=[NH:4] (retro-[4+2] cycloaddition): broken C1–N4, N2–C3; barrier 67 ± 1 kcal/mol; ΔE 58 ± 1 kcal/mol

O=c1cc(C2CO2)[nH:1]c(=O)[nH:2]1 → O=C1C=C(C2CO2)[N:1]=C([O-])[NH2+:2]1 (hydrogen shift): broken N1–H3; formed N2–H3; barrier 85 ± 1 kcal/mol; ΔE 45 ± 1 kcal/mol